Ring opening, calculated (gas phase, no zero-point energy; closed-shell steps only)

(reaction energy; kJ/mol)
C=C1NC=C1NC>>C=C=C(C=N)NC  -39 ± 2
O=C(Cl)C(=O)C1=NNCC1>>C=[NH+][N-]C(=C)C(=O)C(=O)Cl  +155 ± 3
CCOC1=C(P)OCP1>>C=[PH]=C(OCC)C(=O)P  +122 ± 3
CC(=O)C1=C(N=O)C1>>C=C(C#[N+][O-])C(C)=O  -194 ± 2
S=NC1=C(Cl)CCC(=S)C1>>C=C([S-])CC(=[N+]=S)C(=C)Cl  +136 ± 9
CC1CC(F)=C1CS>>C=C(F)/C(=C\C)CS  -20 ± 2
CC1=C(C)OC1>>C=C(C)C(C)=O  -114 ± 1
COC1=C(F)CC1>>C=C(F)C(=C)OC  -44 ± 2
COC1=C(C)C=COC1>>C=C(OC)/C(C)=C\C=O  -8 ± 2
CSC(C)C1=CCO1>>C=CC(=O)C(C)SC  -118 ± 2
CC1(F)C=NN1F>>C/C(F)=C\N=N\F  -94 ± 2
C=CN(C)C1(C)C=CO1>>C=CN(C)/C(C)=C/C=O  -117 ± 3
OC1=C(Br)CC1O>>C=C(Br)/C(O)=C\O  -13 ± 2
C=C(Br)C1=COC1O>>C=C(Br)/C(C=O)=C\O  -98 ± 2
O=C1NC(C(=S)Br)=C1O>>N=C(C(=S)Br)C(O)=C=O  +32 ± 3
NC1=NCS[C]1>>C=NC(N)=C=S  +10 ± 2